Computed reactions, easiest found (gas phase, electronic energies; relative to the pair in contact; products in contact; ±0.7 kcal/mol)

reaction, barrier, reaction energy (kcal/mol)
O=C(Cl)Cc1cccs1.[NH4+]>>N.O=C(Cl)CC1=[S+]CC=C1  24.6  22.3
O=C(Cl)Cc1cccs1.[NH4+]>>N.OC(Cl)/C=C1\C=CC=[S+]1  43.4  24.8